[R]COOC(C)=O ([1,3] hydrogen shift): computed barriers against R (electronic energies, gas phase; closed-shell steps only; lowest routes found)

R = propynyl: CC#CCOOC(C)=O → C=C(O)OOCC#CC

| R | barrier (kcal/mol) | reaction energy (kcal/mol) |
|---|---|---|
| isopropyl | 73.6 ± 0.4 | 24.2 ± 0.4 |
| methoxymethyl | 73.7 ± 0.4 | 22.8 ± 0.4 |
| ethyl | 73.7 ± 0.3 | 24.4 ± 0.3 |
| 2-furyl | 73.8 ± 0.5 | 24.1 ± 0.5 |
| ethynyl | 73.9 ± 0.3 | 23.8 ± 0.3 |
| propynyl | 74.1 ± 0.4 | 25.4 ± 0.4 |
| oxiranyl | 74.3 ± 0.4 | 24.3 ± 0.4 |
| trifluoromethyl | 74.4 ± 0.7 | 24.9 ± 0.7 |
| 2-hydroxyethyl | 74.7 ± 0.4 | 24.3 ± 0.4 |
| fluoro | 74.7 ± 0.5 | 25.0 ± 0.5 |
| trimethylsilyl | 75.5 ± 0.7 | 23.9 ± 0.7 |
| cyano | 76.1 ± 0.6 | 25.7 ± 0.6 |
| cyanomethyl | 76.2 ± 0.6 | 25.4 ± 0.6 |